Lowest calculated barriers found (gas phase, electronic energies; products apart; closed-shell steps only; from a machine-learned potential)

CO/C=C/COC
1. C=CCOC.C=O; activation energy 51.8 ± 0.3 kcal/mol, ΔE 14.6 ± 0.3 kcal/mol
2. COCC(C)C=O; activation energy 75.6 ± 0.3 kcal/mol, ΔE -18.7 ± 0.3 kcal/mol
3. C=C=COC.CO; activation energy 77.3 ± 0.3 kcal/mol, ΔE 30.7 ± 0.3 kcal/mol

F/C=C/OCCF
1. C=CF.O=CCF; activation energy 51.2 ± 0.6 kcal/mol, ΔE 4.9 ± 0.5 kcal/mol

OB(O)CO/C=C/C1CO1
1. O=C/C=C\COCB(O)O; activation energy 61.4 ± 2.1 kcal/mol, ΔE -16.6 ± 0.7 kcal/mol
2. CC(=O)/C=C/OCB(O)O; activation energy 68.3 ± 2.1 kcal/mol, ΔE -31.7 ± 0.7 kcal/mol

CO/C=C/C(F)F
1. COC(F)/C=C/F; activation energy 55.5 ± 0.5 kcal/mol, ΔE 4.1 ± 0.5 kcal/mol
2. CC(C=O)C(F)F; activation energy 76.0 ± 0.5 kcal/mol, ΔE -18.1 ± 0.5 kcal/mol
3. COC=C=CF.F; activation energy 81.8 ± 0.5 kcal/mol, ΔE 35.8 ± 0.5 kcal/mol
4. COCC=C(F)F; activation energy 86.6 ± 0.6 kcal/mol, ΔE 9.1 ± 0.5 kcal/mol